N#CN with 11 partners: lowest calculated barriers found (gas phase, no zero-point energy; relative to separate molecules; from a machine-learned potential)

- phosphaethene → CPN=C=N (barrier 66 ± 2 kJ/mol, reaction energy -129 ± 1 kJ/mol)
- acetic acid → CC(=O)OC(=N)N (barrier 67 ± 2 kJ/mol, reaction energy -48 ± 2 kJ/mol)
- phenol → N=C(N)C1C=CC=CC1=O (barrier 108 ± 3 kJ/mol, reaction energy -4 ± 3 kJ/mol)
- hydrogen chloride → N=C(N)Cl (barrier 111 ± 1 kJ/mol, reaction energy -59 ± 1 kJ/mol)
- isoprene → CC1=CCN=C(N)C1 (barrier 117 ± 2 kJ/mol, reaction energy -143 ± 2 kJ/mol)
- 2-methoxybutadiene → COC1=CCN=C(N)C1 (barrier 118 ± 3 kJ/mol, reaction energy -142 ± 3 kJ/mol)
- pyrrole → N=C=NC1CC=CN1 (barrier 147 ± 2 kJ/mol, reaction energy +34 ± 2 kJ/mol)
- furan → N=C=NC1C=COC1 (barrier 161 ± 2 kJ/mol, reaction energy +18 ± 2 kJ/mol)
- dimethylamine → CN(C)C(=N)N (barrier 169 ± 2 kJ/mol, reaction energy -94 ± 2 kJ/mol)
- hydrogen sulfide → N=C(N)S (barrier 180 ± 1 kJ/mol, reaction energy -66 ± 1 kJ/mol)
- methanethiol → CSC(=N)N (barrier 192 ± 1 kJ/mol, reaction energy -78 ± 2 kJ/mol)